Lowest calculated barriers found (electronic energies, gas phase; reactants and products apart; closed-shell steps only)

C#C[C@H]1S[C@@H]1O.C=C1NC1(O)Br

| product | reaction energy (kcal/mol) | barrier (kcal/mol) |
|---|---|---|
| C=C(CC1=N[C@@]1(O)Br)[C@H]1S[C@@H]1O | -51.1 ± 0.8 | 24.0 ± 0.8 |

* * *

PC1=NN=C(C=S)SCC1

| product | reaction energy (kcal/mol) | barrier (kcal/mol) |
|---|---|---|
| P=C1CCSC(C=S)=NN1 | -1.6 ± 0.8 | 43.6 ± 0.7 |
| PC1=CCSC(C=S)N=N1 | 14.8 ± 0.7 | 45.1 ± 0.7 |
| PC1(/N=N/C(=S)C=S)CC1 | 26.1 ± 0.7 | 63.4 ± 2.1 |
| PC1=NN2/C(=C\S)SCC12 | 8.1 ± 0.7 | 64.4 ± 0.7 |

* * *

C1O[C@H]2S[C@@H]12.C[SiH2]SBO

| product | reaction energy (kcal/mol) | barrier (kcal/mol) |
|---|---|---|
| C[SiH2]SB(O)SC1COC1 | -47.6 ± 0.7 | 34.4 ± 0.7 |

* * *

C=COC.CS(=O)(=O)CCCl

| product | reaction energy (kcal/mol) | barrier (kcal/mol) |
|---|---|---|
| C=S(=O)(CCCl)OC(C)OC | 26.5 ± 0.8 | 49.4 ± 0.8 |
| COCCOS(C)(=O)=CCCl | 32.3 ± 0.8 | 69.7 ± 0.8 |
| COC1CO1.CS(=O)CCCl | 26.4 ± 0.8 | 86.8 ± 0.9 |

* * *

N[C@]12CC[C@H]1OC2

| product | reaction energy (kcal/mol) | barrier (kcal/mol) |
|---|---|---|
| NC1(CO)C=CC1 | -8.1 ± 0.5 | 63.0 ± 0.5 |
| N=C1CCCOC1 | -30.4 ± 0.5 | 75.0 ± 0.5 |
| COC1CCC1=N | -6.8 ± 0.5 | 76.7 ± 2.1 |
| CCC1OCC1=N | -11.1 ± 0.5 | 88.0 ± 0.5 |

* * *

CN(C)CC(Cl)[Si](C)(C)C

| product | reaction energy (kcal/mol) | barrier (kcal/mol) |
|---|---|---|
| C=CCl.CN(C)[Si](C)(C)C | 9.6 ± 0.7 | 49.7 ± 0.7 |
| CN(C)/C=C/[Si](C)(C)C.Cl | 10.0 ± 0.7 | 52.9 ± 0.7 |
| C.CN(C)CC(Cl)=[Si](C)C | 51.1 ± 0.7 | 92.9 ± 0.7 |
| C.C=[Si](C)C(Cl)CN(C)C | 54.9 ± 0.7 | 97.4 ± 0.7 |
| C=[Si](C)C.CN(C)CCCl | 53.7 ± 0.7 | 97.6 ± 0.8 |

* * *

OCC(Cl)CF

| product | reaction energy (kcal/mol) | barrier (kcal/mol) |
|---|---|---|
| Cl.OC/C=C\F | 20.6 ± 0.4 | 60.4 ± 0.4 |
| OCC(F)CCl | -0.1 ± 0.4 | 63.0 ± 0.4 |
| Cl.O/C=C\CF | 15.6 ± 0.4 | 63.5 ± 0.4 |
| Cl.O/C=C/CF | 16.1 ± 0.4 | 64.2 ± 0.4 |
| OC(CF)CCl | -0.7 ± 0.4 | 65.0 ± 0.4 |
| C=C(Cl)CO.F | 13.4 ± 0.4 | 67.7 ± 0.4 |
| C=C(Cl)CF.O | 13.8 ± 0.4 | 74.0 ± 0.4 |
| OCCC(F)Cl | -1.0 ± 0.4 | 74.5 ± 0.5 |
| C=O.FCCCl | 21.9 ± 0.4 | 100.0 ± 0.5 |

* * *

C=CC(=C)OC.CC(Cl)OC(F)(F)F

| product | reaction energy (kcal/mol) | barrier (kcal/mol) |
|---|---|---|
| CO/C(C)=C/CCC(Cl)OC(F)(F)F | -21.1 ± 1.0 | 59.2 ± 2.2 |
| C/C=C(\CCC(Cl)OC(F)(F)F)OC | -22.2 ± 1.0 | 64.7 ± 2.2 |
| C=C(CCC(C)(Cl)OC(F)(F)F)OC | -23.6 ± 1.0 | 88.3 ± 1.1 |